Easiest reactions found, calculated (electronic energies, gas phase; products apart; closed-shell steps only; from a machine-learned potential)

reaction, barrier, reaction energy (kJ/mol)
C=NC(CCC)CC(C)C>>C=C(C)C.CCC/C=N/C,225 ± 3,+84 ± 3
C=NC(CCC)CC(C)C>>C/N=C/CC(C)C.C=CC,231 ± 3,+92 ± 3
C#CCC(Br)Cc1cccs1>>Br.C#C/C=C/Cc1cccs1,234 ± 3,+80 ± 3
C#CCC(Br)Cc1cccs1>>Br.C#C/C=C\Cc1cccs1,246 ± 3,+78 ± 3
C#CCC(Br)Cc1cccs1>>C=C=CC(Br)Cc1cccs1,274 ± 3,-4 ± 3
C#CCC(Br)Cc1cccs1>>Br[C@@H]1C=C=C[C@@]2(CC=CS2)C1,301 ± 3,+118 ± 3
C#CCC(Br)Cc1cccs1>>C#C[C@@H]1[C@@H](Br)C[C@]12CC=CS2,302 ± 9,+93 ± 3
CCCCC(N)CC>>C/C=C/CCCC.N,315 ± 2,+59 ± 2
CCCCC(N)CC>>C/C=C\CCCC.N,317 ± 2,+64 ± 2
CCCCC(N)CC>>CCC=N.CCCC,428 ± 2,+72 ± 2
CCCCC(N)CC>>CC.CCCCC=N,431 ± 2,+73 ± 2
CCCCC(N)CC>>C/C=C/N.CCCC,468 ± 2,+81 ± 2
CC(Br)C(F)(F)F>>Br.C=CC(F)(F)F,273 ± 2,+90 ± 2
CC(Br)C(F)(F)F>>CC(F)C(F)(F)Br,297 ± 2,+56 ± 2
CC(Br)C(F)(F)F>>CC(Br)=C(F)F.F,327 ± 2,+134 ± 2
CC(Br)C(F)(F)F>>FC(F)(F)CCBr,349 ± 2,-6 ± 2
CC(Br)C(F)(F)F>>CC(F)(F)C(F)Br,497 ± 2,+45 ± 2